Isomers, calculated energies in kJ/mol (electronic energies, gas phase; best shapes found)

| isomer | energy |
|---|---|
| CCC1CN(C(C)=O)CN1 | 0 |
| CC[C@@H]1CN(C(C)=O)[C@H]1N | 34 ± 3 |
| C/C=C/CN(CN)C(C)=O | 47 ± 3 |
| C=CC(C)O/C(C)=N\CN | 129 ± 3 |

| isomer | energy |
|---|---|
| C=C1/C(=N/O)[C@@H](F)C(=N)[C@H]1O | 0 |
| O=N/C(=C/F)[C@@H]1CN=C[C@@H]1O | 80 ± 3 |
| C=C(/C(=C\F)N=O)C(O)C=N | 139 ± 3 |
| C[C@@]1(/C(=C\F)N=O)N=C[C@H]1O | 176 ± 3 |
| C=C1[C@@H](C=N)O[C@]1(CF)N=O | 187 ± 3 |

| isomer | energy |
|---|---|
| CCCC(=O)C(C)Cl | 0 |
| CCC/C(O)=C(\C)Cl | 29 ± 2 |
| CCC/C(C)=C(\O)Cl | 49 ± 2 |

| isomer | energy |
|---|---|
| CC1=NC(=N)O[C@@H]2C[C@H]12 | 0 |
| C/C(=N/C(N)=O)C1=CC1 | 65 ± 3 |
| CC1=C2CC2OC(N)=N1 | 83 ± 3 |
| CC1=C2CC2OC(=N)N1 | 84 ± 3 |
| C/C(N=C=N)=C1\CC1O | 118 ± 3 |
| CC1=NC(N)OC2=C1C2 | 188 ± 3 |

| isomer | energy |
|---|---|
| C[C@@]1([C@H](O)Cl)CCC[C@@]1(C)F | 0 |
| C[C@@]1(F)CC[C@@H](O)[C@@]1(C)CCl | 9 ± 3 |
| C/C(=C\Cl)C(C)(F)CCCO | 84 ± 3 |

| isomer | energy |
|---|---|
| N#CCC(=N)CO | 0 |
| C=C(CO)NC#N | 46 ± 2 |
| N=C1CC(CO)=N1 | 93 ± 2 |

| isomer | energy |
|---|---|
| B/C(F)=C(\C)CC | 0 |
| C[C@@H]1C[C@H]1BCF | 9 ± 2 |
| CC1(BCF)CC1 | 17 ± 2 |
| BCC/C(C)=C\F | 34 ± 2 |
| BC(F)C1(C)CC1 | 69 ± 2 |

| isomer | energy |
|---|---|
| CC1(Cl)CNCOC1 | 0 |
| CNCC(C)(Cl)C=O | 33 ± 2 |
| C=NCC(C)(O)CCl | 35 ± 2 |
| C=NCC(C)(Cl)CO | 44 ± 2 |
| C=NC(C)(CO)CCl | 61 ± 2 |

| isomer | energy |
|---|---|
| C=CC(=O)C1CC1 | 0 |
| O=C/C=C/C1CC1 | 17 ± 1 |
| C=C(C=O)C1CC1 | 17 ± 1 |
| CC/C=C1\CC1=O | 113 ± 1 |
| O=C1CC1C1CC1 | 115 ± 1 |
| OC1=CC1C1CC1 | 203 ± 1 |

| isomer | energy |
|---|---|
| COCC=[OH+] | 0 |
| C/[O+]=C/CO | 8 ± 1 |
| C[OH+]/C=C\O | 34 ± 1 |
| CO/C=C/[OH2+] | 85 ± 1 |
| [OH2+]CC1CO1 | 102 ± 1 |
| C[OH+]C1CO1 | 106 ± 1 |
| CO[C]C[OH2+] | 209 ± 1 |